Loss of water, calculated barrier and reaction energy (gas phase, electronic energies; products apart; closed-shell steps only; machine-learned potential)

(barrier, reaction energy; kcal/mol)
- OCC1=NCCCC1F → C=C1N=CCCC1F.O: 94.0 ± 0.7, 11.3 ± 0.6
- C[C@]1(O)C[C@H]1C(Cl)(CF)CF → CC1=CC1C(Cl)(CF)CF.O: 80.2 ± 0.8, 34.4 ± 0.8
- CCC(=C=N)N(C)O → C=NC(=C=N)CC.O: 48.6 ± 2.1, -23.8 ± 0.6
- C[C@@H]1[C@@H](C)C(=O)C[C@H]1O → CC1=CCC(=O)C1C.O: 71.7 ± 0.4, 10.4 ± 0.4
- C=C(F)P1SC(O)([SiH3])CC1=C → C=C(F)P1SC([SiH3])=CC1=C.O: 60.0 ± 0.8, 4.1 ± 0.8
- OCCC1CCCCC1 → C=CC1CCCCC1.O: 71.2 ± 0.4, 10.7 ± 0.4